Calculated reactions, lowest barriers found (gas phase, no zero-point energy; reactants and products apart; ±3 kJ/mol)

Start: C#CN1CS1.NC(O)C(F)=S
- C=S.N#C[C@H]1S[C@]1(F)[C@H](N)O: barrier 56 kJ/mol; reaction energy -214 kJ/mol
- C=S.N#C[C@H]1S[C@@]1(F)[C@@H](N)O: barrier 87 kJ/mol; reaction energy -218 kJ/mol